Computed reactant, transition state and product (electronic energies, gas phase; from a machine-learned potential, ±0.6 kcal/mol)

CC(=O)OC1=CC(=O)OC1=O.CC(=O)[O-] → CC(=O)OC(C)=O.O=C1C=C([O-])C(=O)O1 (substitution at carbon)

22
reactant, positions in Å
O 0.183 -3.507 2.164
C 0.471 -3.064 1.095
O 1.388 -3.662 0.265
C 1.469 -2.896 -0.911
O 2.212 -3.223 -1.786
C 0.553 -1.759 -0.804
C -0.035 -1.849 0.396
O -0.902 -1.074 1.040
C -1.847 -0.358 0.273
C -2.367 0.781 1.065
O -2.181 -0.740 -0.804
H 0.449 -0.977 -1.534
H -2.490 0.489 2.106
H -1.619 1.585 1.001
H -3.308 1.114 0.638
C 1.746 2.929 -0.848
C 0.503 2.256 -0.253
O -0.156 2.928 0.573
O 0.270 1.075 -0.626
H 2.031 2.461 -1.788
H 2.569 2.813 -0.141
H 1.573 3.995 -0.986

22
transition state, 2.6 kcal/mol above the reactant
O 0.134 -3.532 1.853
C 0.363 -3.110 0.761
O 1.151 -3.778 -0.140
C 1.200 -3.009 -1.322
O 1.836 -3.404 -2.255
C 0.406 -1.806 -1.140
C -0.103 -1.840 0.111
O -0.856 -1.051 0.821
C -1.419 0.156 0.130
C -2.151 0.922 1.189
O -1.745 0.036 -1.021
H 0.280 -1.053 -1.893
H -1.564 0.973 2.100
H -2.335 1.918 0.805
H -3.091 0.404 1.386
C 1.814 2.722 -0.244
C 0.371 2.254 -0.093
O -0.551 3.048 -0.277
O 0.277 1.011 0.226
H 2.248 2.251 -1.126
H 2.401 2.405 0.617
H 1.852 3.802 -0.353

22
product, -12.1 kcal/mol relative to the reactant
O 1.450 -2.123 3.053
C 1.655 -2.161 1.873
O 2.686 -2.874 1.333
C 2.652 -2.694 -0.088
O 3.494 -3.255 -0.744
C 1.563 -1.841 -0.422
C 0.881 -1.473 0.734
O -0.106 -0.752 0.952
C -2.605 1.139 -0.958
C -2.841 0.768 0.469
O -3.433 1.187 -1.820
H 1.318 -1.583 -1.437
H -2.102 0.031 0.784
H -2.711 1.648 1.093
H -3.856 0.393 0.557
C 0.993 1.740 -0.865
C -0.427 2.051 -0.527
O -0.807 2.842 0.292
O -1.279 1.341 -1.328
H 1.113 1.633 -1.940
H 1.237 0.785 -0.401
H 1.639 2.519 -0.473

Bond lengths, start to saddle to product (Å; atoms in order): O8–C9 1.41, 1.50, 3.67; C9–O19 2.71, 1.90, 1.39


CC1C(=C=O)N1C → CC=C=NC.[C-]#[O+] (loss of carbon monoxide)

14
reactant, positions in Å
C -0.374 1.158 1.527
C -0.523 0.177 0.404
C -0.070 0.486 -0.957
C 0.179 1.460 -1.784
O 0.280 2.253 -2.636
N 0.702 -0.425 -0.132
C 0.559 -1.823 -0.542
H -0.336 0.636 2.483
H -1.216 1.847 1.546
H 0.545 1.725 1.398
H -1.382 -0.489 0.455
H 1.289 -2.037 -1.319
H -0.441 -2.044 -0.926
H 0.768 -2.453 0.320

14
transition state, 31.2 kcal/mol above the reactant
C -0.780 1.406 1.677
C -0.713 0.315 0.672
C 0.142 0.352 -0.477
C 0.023 1.067 -1.592
O -0.019 1.758 -2.526
N 1.069 -0.628 -0.138
C 0.954 -1.818 -0.964
H -1.620 1.270 2.357
H -0.862 2.378 1.189
H 0.134 1.423 2.276
H -1.094 -0.669 0.914
H 1.052 -1.560 -2.027
H -0.027 -2.290 -0.839
H 1.723 -2.533 -0.685

14
product, -24.8 kcal/mol relative to the reactant
C -1.018 1.126 1.738
C -0.305 -0.192 1.606
C 0.382 -0.537 0.541
C 0.675 2.250 -1.648
O 1.166 1.867 -2.588
N 1.094 -0.814 -0.414
C 0.564 -1.543 -1.563
H -2.085 0.981 1.908
H -0.892 1.725 0.839
H -0.624 1.694 2.580
H -0.333 -0.899 2.424
H 0.751 -0.959 -2.460
H -0.503 -1.748 -1.472
H 1.109 -2.479 -1.655

Bond lengths, start to saddle to product (Å; atoms in order): C2–N6 1.47, 2.17, 2.54; C3–C4 1.30, 1.33, 3.56